Calculated reactions, lowest barriers found (gas phase, electronic energies; relative to separate molecules; products apart, ions in contact; closed-shell steps only; from a machine-learned potential)

Reactant: CCCC(NC)ON=S
Product: CCC/C=[NH+]/C.O=N[S-]
Reaction energy: 57 ± 3 kJ/mol
Barrier: 69 ± 3 kJ/mol

Reactant: CCCC(NC)ON=S
Product: CCCC=O.CNN=S
Reaction energy: -27 ± 3 kJ/mol
Barrier: 155 ± 3 kJ/mol


Reactant: C=C(C)N(C#N)C(C)C
Product: C=CC.CC(C)=NC#N
Reaction energy: 67 ± 3 kJ/mol
Barrier: 216 ± 3 kJ/mol

Reactant: C=C(C)N(C#N)C(C)C
Product: C=C(C)N=C=N.C=CC
Reaction energy: 112 ± 3 kJ/mol
Barrier: 235 ± 3 kJ/mol

Reactant: C=C(C)N(C#N)C(C)C
Product: C#CC.CC(C)N=C=N
Reaction energy: 166 ± 3 kJ/mol
Barrier: 294 ± 3 kJ/mol

Reactant: C=C(C)N(C#N)C(C)C
Product: C=C=C.CC(C)N=C=N
Reaction energy: 172 ± 3 kJ/mol
Barrier: 311 ± 3 kJ/mol

Reactant: C=C(C)N(C#N)C(C)C
Product: C=C1CN[C]N1C(C)C
Reaction energy: 73 ± 3 kJ/mol
Barrier: 319 ± 3 kJ/mol

Reactant: C=C(C)N(C#N)C(C)C
Product: C#CC.CC(C)NC#N
Reaction energy: 148 ± 3 kJ/mol
Barrier: 375 ± 3 kJ/mol


Reactant: SCCCCS
Product: C1CCSC1.S
Reaction energy: 7 ± 2 kJ/mol
Barrier: 301 ± 2 kJ/mol

Reactant: SCCCCS
Product: C=CCCS.S
Reaction energy: 84 ± 2 kJ/mol
Barrier: 308 ± 2 kJ/mol

Reactant: SCCCCS
Product: S=CCCCS.[H][H]
Reaction energy: 145 ± 2 kJ/mol
Barrier: 351 ± 2 kJ/mol

Reactant: SCCCCS
Product: C=S.CCCS
Reaction energy: 109 ± 2 kJ/mol
Barrier: 373 ± 9 kJ/mol

Reactant: SCCCCS
Product: S/C=C\CCS.[H][H]
Reaction energy: 142 ± 2 kJ/mol
Barrier: 484 ± 2 kJ/mol


Reactant: C#CC(O)CC(C)=N
Product: C#CC=O.C=C(C)N
Reaction energy: 95 ± 2 kJ/mol
Barrier: 142 ± 2 kJ/mol

Reactant: C#CC(O)CC(C)=N
Product: C#CC(O)/C=C(\C)N
Reaction energy: 31 ± 2 kJ/mol
Barrier: 283 ± 2 kJ/mol

Reactant: C#CC(O)CC(C)=N
Product: C#C.CC(=N)CC=O
Reaction energy: 79 ± 2 kJ/mol
Barrier: 338 ± 2 kJ/mol

Reactant: C#CC(O)CC(C)=N
Product: C=C1CC(O)C=CN1
Reaction energy: -120 ± 2 kJ/mol
Barrier: 345 ± 3 kJ/mol


Reactant: C[C@H]([C@@H](C)O)[C@H](O)CO
Product: CC=O.CCC(O)CO
Reaction energy: 62 ± 2 kJ/mol
Barrier: 373 ± 2 kJ/mol

Reactant: C[C@H]([C@@H](C)O)[C@H](O)CO
Product: C=O.C[C@@H](O)[C@@H](C)CO
Reaction energy: 91 ± 2 kJ/mol
Barrier: 410 ± 2 kJ/mol


Reactant: CC(S)/C=C\F.N=C=CN=O
Product: CC(S)/C(=C\F)C(=N)/C=N\O
Reaction energy: -175 ± 3 kJ/mol
Barrier: 106 ± 3 kJ/mol

Reactant: CC(S)/C=C\F.N=C=CN=O
Product: C[C@H](S)[C@H](CF)[C@@H](C#N)N=O
Reaction energy: -169 ± 3 kJ/mol
Barrier: 111 ± 3 kJ/mol

Reactant: CC(S)/C=C\F.N=C=CN=O
Product: CC(S)/C=C(\F)C(=N)/C=N\O
Reaction energy: -187 ± 3 kJ/mol
Barrier: 125 ± 3 kJ/mol